Isomers by computed energy, kJ/mol (gas phase, electronic energies; best shapes found)

| isomer | energy |
|---|---|
| CO/C=C/C#[NH+] | 0 |
| C/[O+]=C(/C)C#N | 56 ± 2 |
| C/[O+]=C/CC#N | 57 ± 2 |
| C=C=[N+]=COC | 72 ± 2 |
| C[OH+]/C=C/C#N | 134 ± 2 |
| CO[C]CC#[NH+] | 215 ± 2 |
| C=C[O+](C)C#N | 281 ± 2 |

---

| isomer | energy |
|---|---|
| CS/N=C(\N=N)SCl | 0 |
| CS/N=C(Cl)/N=[NH+]\[S-] | 17 ± 2 |
| CS/N=C1/SNN1Cl | 132 ± 2 |
| C/[S+]=N/C1(Cl)[N-]NS1 | 210 ± 9 |

---

| isomer | energy |
|---|---|
| COB1CN(C)C(C)=CC1C | 0 |
| C=[O+][BH-]1CN(C)C(C)=CC1C | 203 ± 3 |
| C=C1[CH-]C(C)B(OC)C[NH+]1C | 238 ± 3 |

---

| isomer | energy |
|---|---|
| C[SiH2]C1=C(N)CSC1 | 0 |
| C[SiH2]C(C=S)C(C)=N | 61 ± 2 |
| C=C(N)C(C=S)[SiH2]C | 77 ± 2 |
| C=C(N)/C(=C/S)[SiH2]C | 77 ± 2 |
| C=C1N[C@@H](S)[C@@H]1[SiH2]C | 122 ± 2 |

---

| isomer | energy |
|---|---|
| C/C=N/C(=O)CCN | 0 |
| CCN1NCCC1=O | 26 ± 2 |
| CCOC1=NNCC1 | 85 ± 2 |
| CCN1NCC=C1O | 134 ± 2 |
| CCN1N2CCC12O | 227 ± 2 |

---

| isomer | energy |
|---|---|
| C/N=C(\C)CCNPF | 0 |
| CN1CC1(C)CNPF | 63 ± 3 |
| C=[N+](C)[C-](C)CNPF | 156 ± 3 |
| C[NH+]1[CH-]C1(C)CNPF | 271 ± 3 |

---

| isomer | energy |
|---|---|
| CCC1SNC1=O | 0 |
| CCC(=C=O)SN | 48 ± 2 |
| NSC1(C=O)CC1 | 76 ± 2 |
| CC/C(=C\[O-])[S+]=N | 99 ± 2 |
| CC[C-]1[S+]2NC12O | 101 ± 2 |
| CC/C(=C/[O-])[S+]=N | 112 ± 2 |

---

| isomer | energy |
|---|---|
| C[C@@]12C[C@]1(F)C(Br)=NBN2 | 0 |
| C=C1CC(F)=C(NBr)BN1 | 92 ± 3 |
| C[C@@]12C[C@]1(F)/C(=N\Br)BN2 | 146 ± 3 |
| CC1=NB/C(=N/Br)C1(C)F | 164 ± 3 |
| CC1=CC1(F)/C(BN)=N\Br | 237 ± 3 |

---

| isomer | energy |
|---|---|
| CCC(=O)C(C)Br | 0 |
| CCC(=O)CCBr | 1 ± 2 |
| CC/C(O)=C/CBr | 39 ± 2 |
| C/C=C(\O)CCBr | 45 ± 2 |

---

| isomer | energy |
|---|---|
| C/N=C(\CO)C(=O)Cl | 0 |
| O=C(Cl)C1(CO)CN1 | 24 ± 2 |
| C=[NH+]/C(CO)=C(\[O-])Cl | 33 ± 3 |
| O[C@@]1(Cl)OC[C@@]12CN2 | 105 ± 2 |